Isomers by computed energy, kcal/mol (gas phase, no zero-point energy; best shapes found; from a machine-learned potential, ±0.3 kcal/mol)

| isomer | energy |
|---|---|
| C/C=C(/C)CC(C)=O | 0.0 |
| C=C(C)C(C)C(C)=O | 0.2 |
| CC(=O)[C@@]1(C)C[C@H]1C | 5.1 |
| C=C1CO[C@@H](C)[C@@H]1C | 7.2 |
| C=C1CO[C@@H](C)[C@H]1C | 8.4 |
| C=C(C)/C(C)=C(\C)O | 10.5 |
| C=C(C)C(C)C(=C)O | 12.5 |
| C=C1C[C@@](C)(O)[C@@H]1C | 17.4 |